Calculated start, saddle point and product (gas phase, electronic energies; ±0.7 kcal/mol)

NN1SCC2=CCC1O2 → [NH2+]=NC1CC=C(C[S-])O1 (ring opening)

Reactant (Å):
N 1.880 0.218 -1.591
N 1.149 0.626 -0.426
S 1.498 -0.337 0.979
C 0.166 -1.682 1.016
C -0.950 -0.880 0.474
C -1.466 0.203 1.082
C -1.225 1.371 0.153
C -0.256 0.708 -0.838
O -0.741 -0.642 -0.890
H 2.857 0.362 -1.377
H 1.747 -0.780 -1.736
H 0.071 -1.940 2.068
H 0.438 -2.543 0.413
H -1.595 0.291 2.148
H -2.098 1.748 -0.381
H -0.758 2.194 0.691
H -0.251 1.127 -1.838

Transition state (Å), 19 kcal/mol above it:
N 1.888 0.651 -1.583
N 1.098 1.118 -0.613
S 1.752 -1.063 1.229
C 0.143 -1.940 1.147
C -0.658 -0.862 0.530
C -1.238 0.192 1.111
C -1.252 1.321 0.115
C -0.284 0.761 -0.928
O -0.412 -0.663 -0.822
H 2.864 0.713 -1.343
H 1.626 -0.245 -1.985
H -0.215 -2.190 2.141
H 0.221 -2.824 0.521
H -1.464 0.271 2.161
H -2.235 1.516 -0.317
H -0.864 2.244 0.541
H -0.506 1.044 -1.956

Product (Å), at 12 kcal/mol:
N 1.954 0.976 -1.388
N 0.881 1.635 -0.926
S 1.908 -2.192 1.189
C 0.112 -2.075 1.099
C -0.367 -0.794 0.531
C -1.085 0.190 1.072
C -1.313 1.247 0.026
C -0.304 0.821 -1.043
O -0.026 -0.578 -0.782
H 2.815 1.445 -1.167
H 1.960 -0.030 -1.248
H -0.310 -2.239 2.089
H -0.196 -2.912 0.466
H -1.461 0.202 2.080
H -2.338 1.228 -0.347
H -1.082 2.256 0.362
H -0.680 0.866 -2.067

Bond lengths, start to saddle to product (Å; atoms in order): N2-S3 1.74, 2.93, 4.49


CC1=CN2OC12N=O → C[C@]12C=N[C@@]1(N=O)O2 ([1,3] shift of a group)

Reactant (Å):
C 0.743 1.453 -0.086
C 0.365 0.027 -0.166
C 0.854 -1.112 -0.672
N -0.249 -1.999 -0.212
O -0.225 -1.769 1.321
C -0.736 -0.817 0.464
N -2.172 -0.574 0.531
O -2.446 0.538 0.138
H 1.674 1.634 -0.617
H -0.039 2.077 -0.513
H 0.870 1.752 0.955
H 1.735 -1.461 -1.185

Transition state (Å), 2 kcal/mol above it:
C 0.753 1.426 -0.100
C 0.337 0.016 -0.209
C 0.830 -1.144 -0.723
N -0.207 -2.002 -0.290
O -0.287 -1.549 1.507
C -0.730 -0.864 0.440
N -2.187 -0.608 0.414
O -2.424 0.573 0.318
H 1.671 1.608 -0.655
H -0.033 2.081 -0.469
H 0.919 1.679 0.947
H 1.734 -1.464 -1.219

Product (Å), at -23 kcal/mol:
C 0.680 1.370 -0.133
C 0.435 -0.085 -0.010
C 0.716 -1.296 -0.907
N -0.324 -1.989 -0.587
O 0.267 -0.676 1.304
C -0.741 -0.885 0.345
N -2.114 -0.505 0.516
O -2.299 0.199 1.483
H 1.713 1.600 0.123
H 0.495 1.698 -1.154
H 0.024 1.910 0.546
H 1.522 -1.593 -1.566

Changing bonds at start, saddle and product (Å; atoms numbered as listed): N4-O5 1.55, 1.85, 2.38; C2-O5 2.40, 2.40, 1.45


CCN1CCC(Cl)C(N)=N1 → CCN1CCC(Cl)C(=N)N1 ([1,3] hydrogen shift)

Reactant (Å):
C 0.997 -0.622 -2.780
C 1.517 -0.296 -1.394
N 0.512 -0.535 -0.363
C 1.072 -0.472 0.974
C -0.027 -0.774 1.972
C -1.073 0.314 1.856
Cl -2.592 -0.190 2.669
C -1.307 0.684 0.413
N -2.431 1.445 0.146
N -0.556 0.346 -0.568
H 1.776 -0.454 -3.521
H 0.143 0.005 -3.022
H 0.685 -1.664 -2.830
H 2.364 -0.939 -1.152
H 1.867 0.744 -1.352
H 1.869 -1.211 1.044
H 1.507 0.522 1.169
H 0.352 -0.821 2.990
H -0.477 -1.734 1.723
H -0.761 1.211 2.392
H -2.396 1.927 -0.736
H -2.783 1.996 0.909

Transition state (Å), 49 kcal/mol above it:
C 0.954 -0.275 -2.787
C 1.483 -0.183 -1.371
N 0.458 -0.514 -0.385
C 1.031 -0.550 0.955
C -0.053 -0.792 1.996
C -1.018 0.384 1.992
Cl -2.438 0.074 3.023
C -1.403 0.652 0.574
N -2.544 1.017 0.019
N -0.549 0.495 -0.433
H 1.755 -0.083 -3.499
H 0.167 0.456 -2.958
H 0.550 -1.268 -2.977
H 2.289 -0.903 -1.227
H 1.887 0.821 -1.176
H 1.760 -1.359 0.979
H 1.558 0.392 1.179
H 0.383 -0.910 2.987
H -0.599 -1.703 1.749
H -0.540 1.272 2.403
H -1.695 0.836 -1.034
H -3.180 1.618 0.530

Product (Å), at 6 kcal/mol:
C 0.929 -0.295 -2.793
C 1.449 -0.187 -1.371
N 0.407 -0.437 -0.376
C 1.000 -0.505 0.951
C -0.085 -0.722 1.988
C -1.046 0.452 1.943
Cl -2.395 0.216 3.076
C -1.532 0.682 0.527
N -2.710 0.938 0.130
N -0.479 0.724 -0.397
H 1.753 -0.187 -3.497
H 0.205 0.486 -3.029
H 0.459 -1.263 -2.952
H 2.212 -0.948 -1.208
H 1.905 0.797 -1.199
H 1.692 -1.347 0.951
H 1.567 0.412 1.176
H 0.345 -0.809 2.985
H -0.629 -1.640 1.763
H -0.537 1.360 2.265
H -0.904 0.768 -1.315
H -3.345 0.985 0.922

Bond lengths, start to saddle to product (Å; atoms in order): N9-H21 1.01, 1.37, 2.32; N10-H21 2.43, 1.34, 1.01